Loss of propene, calculated (gas phase, electronic energies; products apart; closed-shell steps only; machine-learned potential)

barrier, reaction energy in kcal/mol
C=CCC(C)(S)PO>>C/C(S)=P\O.C=CC  43.8 ± 0.6  +18.9 ± 0.6
C[C@@H]1COC[C@@H](C)P1>>C=CC.CC1COP1  69.2 ± 0.6  +27.9 ± 0.6
C=CCC(C)(S)PO>>C=CC.CC(=S)PO  81.7 ± 0.6  +20.8 ± 0.6
CCCCC(C)=C(F)F>>C=C(C)C(F)F.C=CC  58.8 ± 0.7  +19.3 ± 0.6
BC(C)/C(F)=C\CC(C)C>>B[C@@H](C)[C@H](F)C=C.C=CC  64.5 ± 0.7  +27.8 ± 0.7
CC(C)C(=C=C=O)CCl>>C=CC.O=C=C=CCCl  71.9 ± 2.1  +29.4 ± 0.6